Calculated reactions and barriers (electronic energies, gas phase; products apart; from a machine-learned potential, ±2 kJ/mol)

reactant: C[N+](C)=C[NH:1][BH2-:2]C
product: CN(C)/C=[N:1]\[BH:2]C.[H:3][H:4]
bonds: broken N1–H3, B2–H4; formed H3–H4
reaction energy: 31 kJ/mol
barrier: 193 kJ/mol

reactant: C[N+](C)=C[NH:1][BH2-:3][CH3:2]
product: CN(C)/C=[N:1]/[BH2:3].[CH4:2]
bonds: broken N1–H4, C2–B3; formed H4–C2
reaction energy: 27 kJ/mol
barrier: 215 kJ/mol

reactant: C[N+](C)=[CH:1]N[BH2-:3][CH3:2]
product: CN(C)[CH2:1]N[BH:3][CH3:2]
bonds: broken C2–H4, B3–H5; formed C1–H4, C2–H5
reaction energy: -97 kJ/mol
barrier: 293 kJ/mol

reactant: C[BH2-][NH:1]C=[N+:2](C)[CH3:3]
product: C[BH2-][NH+:1](/C=[N:2]/C)[CH3:3]
bonds: broken N2–C3; formed N1–C3
reaction energy: 31 kJ/mol
barrier: 334 kJ/mol